Calculated relative energies of isomers, kcal/mol (gas phase, no zero-point energy; best shapes found; ±0.6 kcal/mol)

CN[C@]1(N)C=CC[C@H]1Cl < C=C/C=C/C(N)(Cl)NC < CN[C@@](N)(Cl)[C@H]1C=CC1 < CN1[C@H]2CC[C@H]2[C@]1(N)Cl
0.0, 10.4, 19.0, 22.3

---

CC/C(C)=N\CN(C)C < C=C(CC)NCN(C)C < C[C@@H]1C[C@@H]1NCN(C)C
0.0, 1.7, 14.5